Easiest reactions found, calculated (electronic energies, gas phase)

reaction, barrier, reaction energy (kcal/mol)
CC12SN1CC2=O -> CC1=C([O-])CN=[S+]1 | 31.4 ± 2.1 | -12.4 ± 0.5
CC12SN1CC2=O -> CC1=C([O-])C[N+]1=S | 33.2 ± 2.1 | -8.8 ± 0.5
CC12SN1CC2=O -> C=NSC(C)=C=O | 33.9 ± 0.5 | -4.7 ± 0.5
CC12SN1CC2=O -> CC1=NCC(=O)S1 | 45.7 ± 2.1 | -49.5 ± 0.5
CC12SN1CC2=O -> CC1(S)N=CC1=O | 51.5 ± 2.1 | -9.8 ± 0.5
CC12SN1CC2=O -> CC1([S-])[NH+]=CC1=O | 66.1 ± 0.5 | 15.9 ± 0.5
CC12SN1CC2=O -> CC12C([O-])C3N1[S+]32 | 81.0 ± 0.6 | 68.1 ± 0.5
CC12SN1CC2=O -> CC12SN1C=C2O | 90.4 ± 0.5 | 25.1 ± 0.5